Easiest reactions found, calculated (electronic energies, gas phase; reactants and products apart; closed-shell steps only; machine-learned potential)

{
 "reactant": "C=C(CO/C=N/ON)C(=O)Cl",
 "reactions_kcal_mol": [
  {
   "product": "C=C(CO/C=N/[NH2+][O-])C(=O)Cl",
   "barrier": 29.6,
   "reaction_energy": -0.8,
   "error": 2.1,
   "type": "[1,2] shift of a group"
  },
  {
   "product": "NO/N=C1\\C/C(=C(/O)Cl)CO1",
   "barrier": 92.5,
   "reaction_energy": -2.1,
   "error": 0.8
  }
 ]
}

* * *

{
 "reactant": "CN(N)OC(=S)BO",
 "reactions_kcal_mol": [
  {
   "product": "CN=N.O=C(S)BO",
   "barrier": 4.4,
   "reaction_energy": -16.0,
   "error": 0.6
  },
  {
   "product": "C=NN.O=C(S)BO",
   "barrier": 15.8,
   "reaction_energy": -18.2,
   "error": 0.6
  }
 ]
}

* * *

{
 "reactant": "C=C1SN2C(O)=NNNN12",
 "reactions_kcal_mol": [
  {
   "product": "C=C([S-])[N+]1=NC(O)=NNN1",
   "barrier": 17.8,
   "reaction_energy": 10.5,
   "error": 2.3,
   "type": "ring opening"
  },
  {
   "product": "C=C(N=N)S/N=C(\\O)N=N",
   "barrier": 23.2,
   "reaction_energy": -27.9,
   "error": 0.7
  },
  {
   "product": "C=C1SN2C(=O)NNNN12",
   "barrier": 50.4,
   "reaction_energy": -0.5,
   "error": 0.7,
   "type": "[1,3] hydrogen shift"
  }
 ]
}

* * *

{
 "reactant": "C=C=C(C)CO.FC(Cl)Br",
 "reactions_kcal_mol": [
  {
   "product": "C/C(CO)=C(\\CBr)C(F)Cl",
   "barrier": 64.0,
   "reaction_energy": -40.9,
   "error": 2.1
  }
 ]
}

* * *

{
 "reactant": "C1CN2OC2N1.C=C(F)CS",
 "reactions_kcal_mol": [
  {
   "product": "F[C@]1(CS)CN2CCN[C@H]2O1",
   "barrier": 42.5,
   "reaction_energy": -72.7,
   "error": 2.2
  },
  {
   "product": "C[C@](F)(CS)N1CCN2O[C@@H]21",
   "barrier": 52.6,
   "reaction_energy": -26.5,
   "error": 0.8,
   "type": "addition"
  }
 ]
}

* * *

{
 "reactant": "ClC1=NC1Cl.O=C(F)C#CO",
 "reactions_kcal_mol": [
  {
   "product": "O=C=C(C(=O)F)[C@]1(Cl)N[C@H]1Cl",
   "barrier": 4.4,
   "reaction_energy": -66.9,
   "error": 0.8,
   "type": "addition"
  },
  {
   "product": "OC1=C=C(F)O[C@]2(Cl)[C@@H](Cl)N12",
   "barrier": 21.1,
   "reaction_energy": -6.7,
   "error": 0.8,
   "type": "[4+2] cycloaddition"
  },
  {
   "product": "O=C=C(C(=O)F)N1[C@@H](Cl)[C@H]1Cl",
   "barrier": 26.3,
   "reaction_energy": -56.4,
   "error": 0.8,
   "type": "addition"
  },
  {
   "product": "OC#CC(O)(F)N1C(Cl)=C1Cl",
   "barrier": 50.8,
   "reaction_energy": 32.7,
   "error": 0.8,
   "type": "addition"
  }
 ]
}